Computed barriers and reaction energies (gas phase, no zero-point energy; products apart; closed-shell steps only; from a machine-learned potential, ±3 kJ/mol)

reactant: c1cc([CH3:2])c(N=[CH2:1])o1
product: C1=CC(=[CH2:2])/C(=N\[CH3:1])O1
bonds: broken C2–H3; formed C1–H3
reaction energy: +40 kJ/mol
barrier: 177 kJ/mol

reactant: C[c:2]1ccoc1N=[CH2:1]
product: C[C:2]12C=COC1=N[CH2:1]2
bonds: formed C1–C2
reaction energy: +159 kJ/mol
barrier: 231 kJ/mol

reactant: Cc1c[cH:2]oc1N=[CH2:1]
product: CC1=C[CH:2]2OC1=N[CH2:1]2
bonds: formed C1–C2
reaction energy: +294 kJ/mol
barrier: 356 kJ/mol

reactant: Cc1c[cH:3]o[c:2]1N=[CH2:1]
product: CC1=C[CH2:3]O[C:2]12N=[CH:1]2
bonds: broken C1–H4; formed C1–C2, C3–H4
reaction energy: +142 kJ/mol
barrier: 408 kJ/mol

reactant: C/C(O[C:1](=O)[Br:2])=C(\F)[NH2:3]
product: Cc1o[c:1](=O)[nH:3]c1F.[BrH:2]
bonds: broken C1–Br2, N3–H4; formed C1–N3, Br2–H4
reaction energy: -14 kJ/mol
barrier: 103 kJ/mol

reactant: C/C(O[C:1](Br)=[O:2])=C(\F)[NH2:3]
product: CC1=C(F)[NH:3][C:1](Br)([OH:2])O1
bonds: broken N3–H4; formed C1–N3, O2–H4
reaction energy: +29 kJ/mol
barrier: 200 kJ/mol

reactant: N/C(F)=[C:2](/[CH3:1])[O:3]C(Br)=[O:4]
product: BrC(=[O:3])[OH:4].NC(F)=[C:2]=[CH2:1]
bonds: broken C1–H5, C2–O3; formed O4–H5
reaction energy: +138 kJ/mol
barrier: 245 kJ/mol

reactant: C/C(OC(=O)Br)=[C:1](/[NH2:2])[F:3]
product: CC(OC(=O)Br)=[C:1]=[NH:2].[FH:3]
bonds: broken C1–F3, N2–H4; formed F3–H4
reaction energy: +106 kJ/mol
barrier: 268 kJ/mol

reactant: CC/C=[C:1](/[C@@H](N)CC)[C@H:2](C)[NH2:3]
product: CC/C=[CH:1]/C(N)CC.C[CH:2]=[NH:3]
bonds: broken C1–C2, N3–H4; formed C1–H4
reaction energy: +72 kJ/mol
barrier: 417 kJ/mol

reactant: C[C@H:1]1[C:2](=O)[C@:3]1(C)P
product: C/[CH:1]=[C:3](\C)P.[O+]#[C-:2]
bonds: broken C1–C2, C2–C3
reaction energy: -71 kJ/mol
barrier: 132 kJ/mol